Isomers by computed energy, kcal/mol (gas phase, electronic energies; best shapes found; machine-learned potential, ±0.7 kcal/mol)

CC#CCSC(=O)CC#N  0.0
CC1=C=CSC(=O)CC1=N  1.3
C=C=C(C)OC(=S)CC#N  14.9